[3,3] sigmatropic shift, calculated barrier and reaction energy (gas phase, electronic energies; closed-shell steps only)

barrier, reaction energy in kcal/mol
C=C=C(C)S/C(=C/C)OC | CC#CCC(C)C(=S)OC | 20.7 ± 0.7 | -18.6 ± 0.7
C=NCCC#CCCS | C=C=C(CCS)CN=C | 33.8 ± 0.6 | +2.8 ± 0.6
C=NOCC(=C)OCC | C=C(CCN=O)OCC | 37.7 ± 0.6 | +2.2 ± 0.6
C=CN1SC=NC1C | CC1N=CCN1C=S | 54.0 ± 2.1 | -20.9 ± 0.6
C=C(N)S[C@@]1(F)C(=O)O[C@@H]1N | NC(=S)COC1=C(F)C(N)O1 | 57.0 ± 0.8 | +28.6 ± 0.8
CC(O)=C=C(F)[Si]1(C)C=C1 | C[Si]1=C[C@@H]1[C@](C)(O)C#CF | 65.7 ± 0.8 | +61.6 ± 0.7